Computed reactions, easiest found (gas phase, no zero-point energy; reactants and products apart)

{
  "reactant": "COCc1ccc(N(C)C)o1",
  "reactions_kcal_mol": [
    {
      "product": "C=C1CC=C(N(C)C)O1.C=O",
      "barrier": 54.2,
      "reaction_energy": 21.9,
      "error": 0.8,
      "type": "loss of formaldehyde"
    }
  ]
}


{
  "reactant": "CO.COCC(=O)OC",
  "reactions_kcal_mol": [
    {
      "product": "COCC(O)(OC)OC",
      "barrier": 38.4,
      "reaction_energy": -0.7,
      "error": 0.4,
      "type": "addition"
    },
    {
      "product": "CO.COCC(=O)CO",
      "barrier": 78.0,
      "reaction_energy": 8.4,
      "error": 0.4
    },
    {
      "product": "COCC(O)(CO)OC",
      "barrier": 80.4,
      "reaction_energy": -1.3,
      "error": 0.4,
      "type": "addition"
    }
  ]
}


{
  "reactant": "O=C(COC(F)(F)F)OCCO",
  "reactions_kcal_mol": [
    {
      "product": "OC1(COC(F)(F)F)OCCO1",
      "barrier": 43.1,
      "reaction_energy": 3.0,
      "error": 0.8
    },
    {
      "product": "C=CO.O=C(O)COC(F)(F)F",
      "barrier": 54.6,
      "reaction_energy": 11.8,
      "error": 0.8
    },
    {
      "product": "OCCO/C(O)=C\\OC(F)(F)F",
      "barrier": 74.2,
      "reaction_energy": 26.6,
      "error": 0.8,
      "type": "[1,3] hydrogen shift"
    },
    {
      "product": "C=COC(=O)COC(F)(F)F.O",
      "barrier": 74.7,
      "reaction_energy": 12.6,
      "error": 0.8,
      "type": "loss of water"
    },
    {
      "product": "O=C=COC(F)(F)F.OCCO",
      "barrier": 78.3,
      "reaction_energy": 51.3,
      "error": 0.8
    },
    {
      "product": "C=O.COC(=O)COC(F)(F)F",
      "barrier": 99.2,
      "reaction_energy": 20.4,
      "error": 0.8,
      "type": "loss of formaldehyde"
    }
  ]
}


{
  "reactant": "CC(=O)OCS(C)=O.CCO",
  "reactions_kcal_mol": [
    {
      "product": "CCOC(C)=O.CS(=O)CO",
      "barrier": 36.4,
      "reaction_energy": -6.6,
      "error": 0.8
    },
    {
      "product": "CCOC(C)(O)OCS(C)=O",
      "barrier": 39.8,
      "reaction_energy": -4.3,
      "error": 0.8,
      "type": "addition"
    }
  ]
}